Easiest reactions found, calculated (gas phase, electronic energies; relative to the pair in contact; products in contact; from a machine-learned potential, ±0.7 kcal/mol)

C=[N+]([O-])[O-].COCCCl

| product | barrier (kcal/mol) | reaction energy (kcal/mol) |
|---|---|---|
| COCCC[N+](=O)[O-].[Cl-] | 20.2 | -34.1 |
| C=[N+]([O-])OCCOC.[Cl-] | 22.5 | -3.0 |
| C=COC.C[N+](=O)[O-].[Cl-] | 31.9 | -21.6 |
| COC[CH-]Cl.C[N+](=O)[O-] | 34.7 | 30.7 |
| C=COC.C=[N+]([O-])O.[Cl-] | 39.4 | -14.0 |
| CC[N+](=O)[O-].[O-]CCCl | 39.9 | -1.5 |
| C[O-].O=[N+]([O-])CCCCl | 48.9 | 6.1 |

C=[N+]([O-])[O-].CC(=O)O/C=C\C#N

| product | barrier (kcal/mol) | reaction energy (kcal/mol) |
|---|---|---|
| CC(=O)[O-].N#C/C=C\C[N+](=O)[O-] | 10.8 | -22.5 |
| CC(=O)O/C=[C-]\C#N.C[N+](=O)[O-] | 21.7 | 13.2 |

COC(=O)Cc1ccc(N)cc1.[Cl-]

| product | barrier (kcal/mol) | reaction energy (kcal/mol) |
|---|---|---|
| CO.Nc1ccc(C=C=O)cc1.[Cl-] | 35.7 | 21.8 |